Easiest reactions found, calculated (electronic energies, gas phase; closed-shell steps only)

**CP(C)C1C[S+]1[B-](F)(F)F**
- CC1C[S+]([B-](F)(F)F)P1C: barrier 227 ± 3 kJ/mol; energy change -45 ± 3 kJ/mol


**C=C1CC(C)=C(O)C1**
- C=C1CC(=O)C(C)C1: barrier 282 ± 2 kJ/mol; energy change -40 ± 1 kJ/mol
- C[C@@]12CC(=O)[C@]1(C)C2: barrier 285 ± 2 kJ/mol; energy change 50 ± 1 kJ/mol
- C=C1C[C@@]2(C)C[C@@]12O: barrier 294 ± 2 kJ/mol; energy change 135 ± 1 kJ/mol
- C=C(C)CC(C)=C=O: barrier 359 ± 1 kJ/mol; energy change 52 ± 1 kJ/mol
- C=C1[CH-]C([OH2+])=C(C)C1: barrier 409 ± 2 kJ/mol; energy change 395 ± 2 kJ/mol  ([1,3] hydrogen shift)
- CC1=CC(C)=C(O)C1: barrier 430 ± 8 kJ/mol; energy change -17 ± 1 kJ/mol  ([1,3] hydrogen shift)